Calculated start, saddle point and product (gas phase, no zero-point energy; ±2 kJ/mol)

N[C@H]1N[C@@H](O)CN1Cl → NC(N)N(Cl)CC=O

Start (Å)
N 1.10 -1.67 -1.00
C 0.68 -0.39 -0.57
N -0.69 -0.14 -0.93
C -1.27 0.85 -0.05
O -2.49 0.41 0.49
C -0.17 1.06 1.01
N 0.56 -0.21 0.90
Cl 2.14 -0.07 1.61
H 0.51 -2.38 -0.57
H 2.06 -1.85 -0.77
H 1.40 0.35 -0.96
H -0.82 0.02 -1.92
H -1.51 1.79 -0.54
H -2.38 -0.53 0.65
H -0.58 1.20 2.00
H 0.46 1.91 0.74

Saddle point (Å), 175 kJ/mol above the start
N 0.91 -1.80 -0.80
C 0.60 -0.45 -0.48
N -0.76 -0.11 -0.90
C -1.34 0.99 0.05
O -2.39 0.28 0.49
C -0.16 1.17 1.02
N 0.52 -0.13 0.95
Cl 2.11 -0.07 1.61
H 0.38 -2.42 -0.19
H 1.89 -1.99 -0.66
H 1.32 0.20 -0.99
H -0.85 0.04 -1.90
H -1.55 1.90 -0.51
H -1.69 -0.61 -0.35
H -0.51 1.36 2.03
H 0.51 1.98 0.69

Product (Å), 44 kJ/mol from the start
N 1.05 -1.87 -0.66
C 0.60 -0.51 -0.56
N -0.62 -0.26 -1.29
C -1.69 1.32 0.59
O -2.48 0.53 1.03
C -0.20 1.27 0.89
N 0.31 -0.10 0.83
Cl 1.81 -0.15 1.72
H 0.41 -2.47 -0.15
H 1.96 -1.98 -0.23
H 1.39 0.13 -0.98
H -0.46 -0.45 -2.27
H -2.01 2.18 -0.01
H -1.35 -0.88 -0.96
H -0.07 1.64 1.91
H 0.34 1.94 0.21

Bond lengths, start to saddle to product (Å; atoms in order): N3–C4 1.45, 1.56, 2.68; O5–H14 0.96, 1.41, 2.69; N3–H14 2.36, 1.19, 1.01


C=NC1(C)CC(=O)O1 → C=NC(=C)C.O=C=O (retro-[2+2] cycloaddition)

Start (Å)
C -0.22 -0.57 -2.19
N -0.20 -1.05 -1.01
C -0.18 -0.14 0.10
C -1.40 -0.34 0.96
C 1.18 -0.07 0.80
C 1.16 1.38 0.36
O 1.86 2.33 0.45
O -0.05 1.29 -0.27
H -0.24 -1.27 -3.01
H -0.23 0.49 -2.40
H -2.30 -0.12 0.38
H -1.45 -1.38 1.29
H -1.36 0.32 1.82
H 1.16 -0.20 1.88
H 1.96 -0.67 0.35

Saddle point (Å), 112 kJ/mol above the start
C -0.27 -0.63 -2.17
N -0.23 -1.07 -0.99
C -0.14 -0.52 0.20
C -1.37 -0.45 1.03
C 1.13 -0.06 0.70
C 1.01 1.54 0.23
O 1.88 2.24 0.68
O 0.03 1.71 -0.53
H -0.30 -1.33 -2.99
H -0.28 0.45 -2.32
H -2.25 -0.34 0.40
H -1.45 -1.37 1.60
H -1.29 0.38 1.71
H 1.22 -0.09 1.78
H 2.00 -0.47 0.19

Product (Å), -41 kJ/mol from the start
C 0.01 -1.10 -1.97
N -0.31 -1.53 -0.82
C 0.05 -0.74 0.30
C -1.10 -0.41 1.19
C 1.32 -0.42 0.55
C -0.02 2.55 -0.10
O 0.36 2.87 0.95
O -0.40 2.25 -1.16
H -0.22 -1.72 -2.84
H 0.52 -0.15 -2.13
H -1.83 0.21 0.66
H -1.62 -1.32 1.49
H -0.77 0.12 2.08
H 1.58 0.12 1.45
H 2.12 -0.72 -0.11

Bond lengths, start to saddle to product (Å; atoms in order): C3–O8 1.48, 2.35, 3.36; C5–C6 1.52, 1.67, 3.32